Computed reactions, easiest found (gas phase, no zero-point energy; products apart; closed-shell steps only; machine-learned potential)

# CC(C)(CO)C1=C([C]O)N1
1. CC(C)(CO)C1=CN1.[C-]#[O+]; ΔE -46 ± 1 kcal/mol   Ea = 46 ± 1 kcal/mol  (loss of carbon monoxide)

* * *

# CC1SN(C)C=C1N(N)O
1. C[C@H]1SN(C)[C@H](O)/C1=N\N; ΔE -40 ± 1 kcal/mol   Ea = 26 ± 1 kcal/mol  ([1,3] shift of a group)
2. C[C@H]1SN(C)[C@H](O)/C1=N/N; ΔE -39 ± 1 kcal/mol   Ea = 27 ± 1 kcal/mol  ([1,3] shift of a group)
3. CC1SN(C)C=C1N=N.O; ΔE -20 ± 1 kcal/mol   Ea = 33 ± 1 kcal/mol  (loss of water)
4. CC1SN(C)C/C1=[N+](/N)[O-]; ΔE -1 ± 1 kcal/mol   Ea = 36 ± 1 kcal/mol  ([1,4] hydrogen shift)

* * *

# ClCc1ccccc1
1. C=C1C=CC=CC1Cl; ΔE 30 ± 1 kcal/mol   Ea = 56 ± 2 kcal/mol  (shift of a group)
2. C=C1C=CC(Cl)C=C1; ΔE 26 ± 1 kcal/mol   Ea = 71 ± 1 kcal/mol  ([1,5] shift of a group)
3. ClC=C1C=CCC=C1; ΔE 26 ± 1 kcal/mol   Ea = 97 ± 1 kcal/mol  ([1,5] hydrogen shift)
4. ClC[C@@]12[C@H]3[C@@H]1C=C[C@H]32; ΔE 73 ± 1 kcal/mol   Ea = 98 ± 1 kcal/mol
5. ClC[C@]12C=C[C@@H]3[C@H]1[C@@H]32; ΔE 74 ± 1 kcal/mol   Ea = 102 ± 1 kcal/mol
6. ClCC1=C[C@H]2[C@H]3[C@@H]1[C@@H]23; ΔE 73 ± 1 kcal/mol   Ea = 103 ± 1 kcal/mol

* * *

# C#CC(C)(Br)CCl
1. CC(=C=CBr)CCl; ΔE -1 ± 1 kcal/mol   Ea = 49 ± 2 kcal/mol  ([1,3] shift of a group)
2. Br.C#CC(=C)CCl; ΔE 18 ± 1 kcal/mol   Ea = 50 ± 1 kcal/mol  (loss of hydrogen bromide)
3. Br.C#C/C(C)=C/Cl; ΔE 16 ± 1 kcal/mol   Ea = 52 ± 2 kcal/mol  (loss of hydrogen bromide)
4. CC1(CCl)C=C1Br; ΔE 18 ± 1 kcal/mol   Ea = 61 ± 2 kcal/mol
5. C#CC(CCl)CBr; ΔE 1 ± 1 kcal/mol   Ea = 72 ± 1 kcal/mol

* * *

# CCOC[C@@H]1C[C@@H](C)C1
1. C=CC.C=CCOCC; ΔE 23 ± 1 kcal/mol   Ea = 69 ± 2 kcal/mol  (retro-[2+2] cycloaddition)

* * *

# CC#COC(N)N=S
1. CC(=C=O)S/N=C/N; ΔE -62 ± 2 kcal/mol   Ea = 1 ± 2 kcal/mol  ([3,3] sigmatropic shift)
2. CC(=C=O)N1SC1N; ΔE -38 ± 2 kcal/mol   Ea = 26 ± 2 kcal/mol

* * *

# C=C=C1CC=NN1C=C
1. C=C1CC=[N+]2N=CC[C-]12; ΔE 0 ± 1 kcal/mol   Ea = 27 ± 1 kcal/mol  (ring closure (ring of 5))
2. C#N.C=C1CC=NC1=C; ΔE -26 ± 1 kcal/mol   Ea = 65 ± 2 kcal/mol  (loss of hydrogen cyanide)
3. C=C=C1C[C]NN1C=C; ΔE 41 ± 1 kcal/mol   Ea = 78 ± 1 kcal/mol  ([1,2] hydrogen shift)

* * *

# NCC(O)(F)NO
1. F.NCC(=O)NO; ΔE 1 ± 1 kcal/mol   Ea = 28 ± 1 kcal/mol  (loss of hydrogen fluoride)
2. F.NC/C(O)=N\O; ΔE 10 ± 1 kcal/mol   Ea = 38 ± 1 kcal/mol  (loss of hydrogen fluoride)
3. NCC(=O)F.NO; ΔE 10 ± 1 kcal/mol   Ea = 42 ± 1 kcal/mol
4. NC/C(F)=N\O.O; ΔE 16 ± 1 kcal/mol   Ea = 66 ± 1 kcal/mol  (loss of water)
5. NC/C(F)=N/O.O; ΔE 14 ± 1 kcal/mol   Ea = 69 ± 1 kcal/mol  (loss of water)
6. N[C@H](F)[C@@H](O)NO; ΔE 5 ± 1 kcal/mol   Ea = 81 ± 1 kcal/mol
7. N=O.NCC(O)F; ΔE 36 ± 1 kcal/mol   Ea = 102 ± 1 kcal/mol